Lowest calculated barriers found (gas phase, no zero-point energy; reactants and products apart; closed-shell steps only)

# C/C=C(Cl)/C(O)=C\CN

| product | barrier (kJ/mol) | reaction energy (kJ/mol) |
|---|---|---|
| CC/C(Cl)=C(O)\C=C\N | 152 ± 3 | -45 ± 3 |
| C/C=C(\Cl)C(=O)CCN | 235 ± 3 | -54 ± 3 |
| CC/C(Cl)=C(/O)C1CN1 | 246 ± 9 | +32 ± 3 |

# C1=CCCC1.CP1C=NN1

| product | barrier (kJ/mol) | reaction energy (kJ/mol) |
|---|---|---|
| CP1NN[C@@H]1[C@H]1C=CCC1 | 124 ± 3 | -56 ± 3 |
| CP1CN(C2C=CCC2)N1 | 165 ± 3 | -49 ± 3 |
| CP1C=NN1C1CCCC1 | 232 ± 3 | -87 ± 3 |

# C/C=C(\C=S)C(=O)Cl

| product | barrier (kJ/mol) | reaction energy (kJ/mol) |
|---|---|---|
| C=C/C(=C\S)C(=O)Cl | 94 ± 2 | -3 ± 2 |
| CC1SC=C1C(=O)Cl | 119 ± 2 | -17 ± 2 |
| CC(Cl)C(=C=O)C=S | 149 ± 2 | +12 ± 2 |
| CC1OC(Cl)=C1C=S | 194 ± 3 | +95 ± 2 |
| O=C(Cl)C1=CSCC1 | 206 ± 2 | -88 ± 2 |

# CS[C@@]1(Cl)C=N[C@H](C)N=C1F

| product | barrier (kJ/mol) | reaction energy (kJ/mol) |
|---|---|---|
| CS.Cc1ncc(Cl)c(F)n1 | 166 ± 3 | -33 ± 3 |
| C=S.CC1N=C(F)C(Cl)=CN1 | 197 ± 3 | +111 ± 3 |
| C=S.CC1N=CC(Cl)=C(F)N1 | 202 ± 3 | +135 ± 3 |
| C#N.C/C=N/C(F)=C(/Cl)SC | 221 ± 3 | +131 ± 3 |
| CSC1=C(F)N=C(C)NC1Cl | 251 ± 3 | -62 ± 3 |

# C=C(C)C(O)(Br)CCl

| product | barrier (kJ/mol) | reaction energy (kJ/mol) |
|---|---|---|
| Br.C=C(C)C(=O)CCl | 123 ± 2 | +41 ± 2 |
| Br.C=C(C)/C(O)=C\Cl | 164 ± 2 | +95 ± 3 |
| CC(C)(Br)C(=O)CCl | 228 ± 2 | -36 ± 2 |
| C=C(C)CC(=O)Br.Cl | 255 ± 3 | +3 ± 2 |
| C=C(C)/C(Br)=C\Cl.O | 329 ± 2 | +77 ± 2 |

# C=C[C@@]1(CCC)CO[C@@H]1CC

| product | barrier (kJ/mol) | reaction energy (kJ/mol) |
|---|---|---|
| C=C/C(=C\CC)COCCC | 241 ± 9 | -7 ± 2 |
| C=CC(=C)CCC.CCC=O | 261 ± 2 | +3 ± 2 |